Calculated start, saddle point and product (gas phase, electronic energies; ±0.7 kcal/mol)

C[C@H]1[C@@H](CC(=O)F)C[C@@H]1O → C[C@@H]1[C@@H](O)C[C@@H]1C=C=O.F (loss of hydrogen fluoride)

Start (Å)
C 1.52 1.24 -0.27
C 1.04 -0.19 -0.16
C 0.18 -0.78 -1.29
O 0.81 -1.57 -2.27
C -0.72 -1.47 -0.24
C -0.07 -0.59 0.86
C -0.91 0.51 1.49
C -1.76 1.36 0.59
O -1.93 1.31 -0.58
F -2.40 2.30 1.33
H 2.23 1.32 -1.10
H 2.02 1.58 0.64
H 0.70 1.92 -0.49
H 1.90 -0.86 0.00
H -0.36 -0.01 -1.83
H 1.26 -2.29 -1.83
H -1.79 -1.40 -0.38
H -0.45 -2.52 -0.11
H 0.32 -1.17 1.70
H -0.28 1.20 2.06
H -1.60 0.08 2.22

Saddle point (Å), 60.5 kcal/mol above the start
C 1.50 1.16 -0.20
C 1.00 -0.26 -0.11
C 0.14 -0.84 -1.25
O 0.76 -1.52 -2.31
C -0.67 -1.63 -0.20
C -0.13 -0.66 0.88
C -1.06 0.47 1.33
C -1.75 1.17 0.32
O -2.27 1.60 -0.59
F -1.12 2.83 1.56
H 2.19 1.26 -1.04
H 2.04 1.45 0.71
H 0.70 1.88 -0.33
H 1.83 -0.95 0.06
H -0.46 -0.06 -1.72
H 1.32 -2.20 -1.94
H -1.75 -1.71 -0.34
H -0.26 -2.63 -0.07
H 0.21 -1.13 1.80
H -0.70 1.57 1.74
H -1.81 0.17 2.07

Product (Å), 26.2 kcal/mol from the start
C 1.26 1.25 -0.45
C 0.85 -0.18 -0.23
C 0.05 -0.95 -1.29
O 0.71 -1.61 -2.33
C -0.62 -1.76 -0.15
C -0.24 -0.60 0.81
C -1.36 0.39 1.07
C -1.80 1.30 0.23
O -2.18 2.13 -0.48
F 0.34 2.10 2.77
H 2.00 1.30 -1.26
H 1.71 1.68 0.44
H 0.42 1.88 -0.74
H 1.73 -0.78 0.01
H -0.68 -0.29 -1.77
H 1.35 -2.22 -1.94
H -1.67 -2.01 -0.25
H -0.03 -2.65 0.07
H 0.16 -0.90 1.78
H -0.26 1.70 2.18
H -2.04 0.19 1.89

Changing bonds at start, saddle and product (Å; atoms numbered as listed): C7-H20 1.09, 1.24, 2.04; C8-F10 1.35, 2.16, 3.41; F10-H20 2.49, 1.34, 0.93